Computed reactions, easiest found (electronic energies, gas phase; relative to separate molecules; ±0.7 kcal/mol)

reactant: COC(=O)Cc1ccccc1.c1ccoc1
product: COC(=O)CC1=C[C@H]2C=C[C@@H]1[C@@H]1OC=C[C@H]21
barrier: 40.9 kcal/mol
reaction energy: 13.2 kcal/mol